Lowest calculated barriers found (gas phase, no zero-point energy; reactants and products apart; closed-shell steps only; machine-learned potential)

reaction, barrier, reaction energy (kJ/mol)
FC1=NC[C@@H]2N[C@H]12 -> FC1=NCC=[NH+][CH-]1 | 206 ± 9 | 26 ± 2
FC1=NC[C@@H]2N[C@H]12 -> C=N/C(F)=C\C=N | 210 ± 9 | 6 ± 2
FC1=NC[C@@H]2N[C@H]12 -> FC1=CNCC=N1 | 264 ± 2 | -23 ± 2
FC1=NC[C@@H]2N[C@H]12 -> NC1C=NC(F)=C1 | 282 ± 9 | -30 ± 2
FC1=NC[C@@H]2N[C@H]12 -> FC1=NCC=NC1 | 282 ± 2 | -71 ± 2
FC1=NC[C@@H]2N[C@H]12 -> NC1C=CN=C1F | 308 ± 2 | -39 ± 2
FC1=NC[C@@H]2N[C@H]12 -> F[C@@]12NC[C@H]3[C@@H]1N32 | 313 ± 3 | 93 ± 2
NC1C=CS[SiH2]1 -> N/C([SiH3])=C/C=S | 217 ± 2 | 98 ± 2
NC1C=CS[SiH2]1 -> N/C=C/C1[SiH2]S1 | 246 ± 2 | 61 ± 2
NC1C=CS[SiH2]1 -> N[C@@H]1[SiH2][C@@H]1C=S | 259 ± 2 | 189 ± 2
NC1C=CS[SiH2]1 -> C1=C[NH2+][SiH-]SC1 | 299 ± 2 | 71 ± 2
NC1C=CS[SiH2]1 -> C1S[SiH2][C@@H]2N[C@H]12 | 319 ± 2 | 40 ± 2
C/C=C1/C[C@@H](F)[C@]1(C)CC -> C/C=C1/C=CC1(C)CC.F | 266 ± 3 | 69 ± 3
C/C=C1/C[C@@H](F)[C@]1(C)CC -> CC#C[C@@](C)(CC)[C@@H](C)F | 458 ± 3 | 25 ± 3
CC[BH-](OC=O)[NH+]1NP(F)C1O -> CC[BH-](/[NH+]=C\O)OC=O.N=PF | 203 ± 9 | -116 ± 4
F[C@@H]1S[C@@H]2C[C@H]12 -> F/C=C/CC=S | 178 ± 2 | -21 ± 2
F[C@@H]1S[C@@H]2C[C@H]12 -> F/C=C\CC=S | 210 ± 9 | -24 ± 2
F[C@@H]1S[C@@H]2C[C@H]12 -> FC(S)C1C=C1 | 263 ± 9 | 107 ± 2
F[C@@H]1S[C@@H]2C[C@H]12 -> F[C@H]1C[C@H]2S[C@@H]12 | 287 ± 2 | -14 ± 2
COCCC1=C(N)CCC1=O -> COCCC1C(=N)CCC1=O | 245 ± 3 | 62 ± 3
COCCC1=C(N)CCC1=O -> C=C1C(=N)CCC1=O.COC | 350 ± 3 | 162 ± 3
COCCC1=C(N)CCC1=O -> CCC(=O)C(=C=N)CCOC | 434 ± 3 | 140 ± 3
C=Cc1nosc1=O.O/C=C1/CO1 -> C[C@@H](c1nosc1=O)[C@@]1(C=O)CO1 | 110 ± 4 | -193 ± 4
C/C(=C/C=C=O)CO -> C=C(C)/C=C\C(=O)O | 110 ± 1 | -96 ± 1
C/C(=C/C=C=O)CO -> CC(/C=C\C=O)=C\O | 117 ± 1 | -19 ± 1
C/C(=C/C=C=O)CO -> CC1C=CC(=O)OC1 | 166 ± 1 | -127 ± 1
C/C(=C/C=C=O)CO -> CC1=CCC(=O)OC1 | 186 ± 1 | -122 ± 1
C/C(=C/C=C=O)CO -> CC(/C=C\[C]O)=C\O | 240 ± 1 | 203 ± 1
CCOC(CC)NOC#N -> CCOC(=N)CC.N=C=O | 87 ± 3 | -254 ± 3
CCOC(CC)NOC#N -> CCNC(N=C=O)OCC | 144 ± 3 | -242 ± 3
CCOC(CC)NOC#N -> CCOC(CC)NN=C=O | 147 ± 9 | -136 ± 3
CCOC(CC)NOC#N -> C/C=C/NOC#N.CCO | 327 ± 3 | 88 ± 3
CC(=O)C(C)(O)/C(C)=C/N -> C=C1O[C@@H](N)[C@H](C)[C@@]1(C)O | 266 ± 3 | -1 ± 3
CC(=O)C(C)(O)/C(C)=C/N -> C/C=C\N.CC(=O)C(C)=O | 268 ± 3 | 65 ± 3
CC(=O)C(C)(O)/C(C)=C/N -> C=C(O)C(C)(O)/C(C)=C/N | 296 ± 3 | 56 ± 3
CC(=O)C(C)(O)/C(C)=C/N -> CC(=O)[C@@]1(C)O[C@]1(C)CN | 303 ± 3 | 58 ± 3
CC(=O)C(C)(O)/C(C)=C/N -> C.CC(=O)/C(C)=C/N.[C-]#[O+] | 305 ± 3 | 32 ± 3
CC(=O)C(C)(O)/C(C)=C/N -> C.CC(=O)C(=O)/C(C)=C/N | 361 ± 3 | 17 ± 3
CCC1NCC/C1=N\C -> C/C=C\C(CCN)=N\C | 320 ± 3 | 61 ± 3
CCC1NCC/C1=N\C -> CCC/C(CC=N)=N/C | 333 ± 9 | 36 ± 3
CCC1NCC/C1=N\C -> [CH2-][N+]#CC(CC)NCC | 382 ± 3 | 189 ± 3
CCC1NCC/C1=N\C -> C/N=C1/C=NCC1.CC | 435 ± 3 | 56 ± 3
CCC1NCC/C1=N\C -> CC/C=N\CC.[C-]#[N+]C | 491 ± 3 | 151 ± 3
CN=C=C(C)CCl -> C=C(C)/C(Cl)=N/C | 104 ± 2 | -63 ± 2
CN=C=C(C)CCl -> CN[C]/C(C)=C\Cl | 282 ± 2 | 103 ± 2